Isomers, calculated energies in kcal/mol (gas phase, no zero-point energy; best shapes found)

isomer,energy
C=C(F)C(=C)N=O,0.0
C#C/C(CF)=[NH+]/[O-],10.8 ± 0.5
C=C=C(CF)N=O,15.3 ± 0.5
C=C1/C(=N/O)C1F,22.2 ± 0.5

isomer,energy
CC[SiH2]SCNC1[BH2-][NH+]1S,0.0
CC[SiH2]N(CS)C1[BH2-][NH+]1S,1.2 ± 0.7
CC[SiH2][NH+](CS)C1[BH2-]N1S,26.8 ± 0.7

isomer,energy
CNC(Cl)CN=C=N,0.0
CNC1(Cl)CN=C1N,5.6 ± 0.6
CNC1(Cl)CNC1=N,6.4 ± 0.6
C=N/C(N)=C(/Cl)NC,10.3 ± 0.6

isomer,energy
CC(=S)C(=N)OCN,0.0
CC(=C=O)SNCN,14.6 ± 0.6
C[C-]1[S+]2NC12OCN,26.5 ± 0.6

isomer,energy
CC1CN=CN1C,0.0
CC1=NCCNC1,2.5 ± 0.5
CC1C=NCCN1,5.7 ± 0.5
C=NCC/N=C/C,19.4 ± 0.5
C=NCC(C)N=C,22.3 ± 0.5

isomer,energy
CCC(=P)CCO,0.0
CC/C(P)=C\CO,2.4 ± 0.5
OCCC1(P)CC1,7.7 ± 0.5

isomer,energy
C=C1C=C(C)C(F)S1,0.0
C=C=CC(C)C(F)=S,31.3 ± 0.6
C#CCS/C(F)=C\C,43.1 ± 0.6
C#C[C@H]1[C@@H](C)[C@@]1(F)S,47.8 ± 0.6

isomer,energy
CC(C)(F)CPC=O,0.0
CC(C)(F)CP1CO1,1.4 ± 0.6
CC(C)(F)C/P=C/O,4.9 ± 0.6
CC(C)(CF)PC=O,7.2 ± 0.6

isomer,energy
C=C1C=C=C(N=O)CC1N,0.0
C=C1C=C2/C(=N/O)[C@H]2[C@H]1N,5.3 ± 2.2
N[C@H]1CC2=NOC[C@]13C=C23,28.2 ± 2.2

isomer,energy
O=COC1CCCC1,0.0
C1C[C@H]2OCO[C@H]2C1,13.6 ± 0.4
C1O[C@H]2CC[C@H](C2)O1,17.0 ± 0.4
OCOC1CC=CC1,24.9 ± 0.4
OCOC1C=CCC1,25.0 ± 0.4